Easiest reactions found, calculated (electronic energies, gas phase; reactants and products apart)

**C=CCC(=S)OCc1ccncc1**
* C=CCC(=O)SC1C=NC=CC1=C, ΔE = 66 ± 4 kJ/mol   activation energy 184 ± 4 kJ/mol  ([3,3] sigmatropic shift)
* C#C.C=C(S)OCc1ccncc1, ΔE = 227 ± 4 kJ/mol   activation energy 313 ± 4 kJ/mol  (loss of acetylene)

**CNC(P)C(C)=C=S**
* CN[C@@H]1P[C@]1(C)C=S, ΔE = -38 ± 2 kJ/mol   activation energy 132 ± 9 kJ/mol
* C/N=C/P.CC#CS, ΔE = 130 ± 2 kJ/mol   activation energy 142 ± 2 kJ/mol
* CC#CS.CNC=P, ΔE = 106 ± 2 kJ/mol   activation energy 151 ± 2 kJ/mol

**C1=CCC=C1.CC(=O)OCO**
* C[C@@]1(OCO)O[C@@H]2C=C[C@H]1C2, ΔE = 37 ± 2 kJ/mol   activation energy 146 ± 2 kJ/mol  ([4+2] cycloaddition)
* C=C(OCO)OC1C=CCC1, ΔE = 81 ± 2 kJ/mol   activation energy 193 ± 2 kJ/mol  (addition)
* CC(=O)OCOC1C=CCC1, ΔE = -34 ± 2 kJ/mol   activation energy 204 ± 2 kJ/mol  (addition)

**CC1=CSC(C)(N)O1**
* CC(=N)S/C=C(/C)O, ΔE = 18 ± 2 kJ/mol   activation energy 106 ± 2 kJ/mol
* CC(=N)O/C(C)=C\S, ΔE = 43 ± 2 kJ/mol   activation energy 152 ± 2 kJ/mol